Calculated start, saddle point and product (gas phase, electronic energies; from a machine-learned potential, ±2 kJ/mol)

CCN(C)OCBr → CCN(C)COBr

Start (Å)
C -1.3 0.9 1.3
C -0.5 1.2 0.0
N 0.5 0.2 -0.3
C 1.5 0.0 0.7
O -0.1 -1.1 -0.5
C 0.1 -1.4 -1.8
Br -0.8 -3.1 -2.1
H -1.7 -0.1 1.3
H -2.1 1.6 1.4
H -0.6 1.0 2.2
H -0.0 2.2 0.1
H -1.2 1.2 -0.8
H 2.0 1.0 0.9
H 2.3 -0.7 0.3
H 1.1 -0.4 1.6
H 1.1 -1.6 -2.0
H -0.4 -0.7 -2.5

Saddle point (Å), 162 kJ/mol above the start
C -1.3 1.0 1.3
C -0.6 1.1 -0.0
N 0.4 -0.0 -0.2
C 1.5 -0.1 0.6
O -0.4 -1.4 -0.4
C 0.3 -0.8 -1.5
Br -0.8 -3.3 -2.3
H -1.7 0.0 1.5
H -2.0 1.8 1.4
H -0.6 1.2 2.1
H -0.1 2.0 -0.2
H -1.4 0.9 -0.8
H 2.1 0.8 0.5
H 2.1 -1.0 0.4
H 1.2 -0.2 1.7
H 1.2 -1.3 -1.8
H -0.3 -0.4 -2.3

Product (Å), -21 kJ/mol from the start
C -1.3 0.9 1.1
C -0.4 1.2 -0.2
N 0.6 0.2 -0.5
C 1.6 0.0 0.5
O -0.6 -1.8 -0.3
C 0.2 -0.9 -1.2
Br -1.1 -3.3 -1.2
H -1.7 -0.0 1.0
H -2.0 1.7 1.2
H -0.6 1.0 2.0
H 0.1 2.2 -0.1
H -1.1 1.3 -1.1
H 2.0 1.0 0.8
H 2.4 -0.6 0.1
H 1.2 -0.5 1.4
H 1.0 -1.5 -1.6
H -0.5 -0.6 -2.0

Bond lengths, start to saddle to product (Å; atoms in order): N3-O5 1.45, 1.59, 2.34; C6-Br7 1.93, 2.79, 2.72; N3-C6 2.26, 1.47, 1.40; O5-Br7 2.69, 2.69, 1.83